Calculated start, saddle point and product (gas phase, no zero-point energy; ±0.8 kcal/mol)

B[C@H](CC)C[C@](Br)(C#C)PC → BC(CC)CC(Br)=C=C.C=P

Start (Å)
B -0.04 -0.89 -1.42
C -0.71 -0.33 -0.09
C -2.24 -0.47 -0.19
C -2.91 0.43 -1.23
C -0.29 1.11 0.19
C 1.24 1.17 0.37
Br 1.86 3.00 0.01
C 1.85 0.27 -0.59
C 2.29 -0.56 -1.36
P 1.79 0.88 2.14
C 1.78 -0.96 2.30
H 0.20 -2.06 -1.49
H -0.16 -0.28 -2.44
H -0.41 -0.95 0.76
H -2.48 -1.51 -0.41
H -2.67 -0.25 0.79
H -2.79 1.48 -0.98
H -2.50 0.27 -2.22
H -3.98 0.23 -1.27
H -0.77 1.54 1.07
H -0.55 1.74 -0.67
H 2.73 -1.25 -2.04
H 3.17 1.00 1.85
H 0.79 -1.31 2.56
H 2.45 -1.20 3.13
H 2.13 -1.47 1.41

Saddle point (Å), 41.8 kcal/mol above the start
B -0.10 -0.92 -1.12
C -0.83 -0.14 0.07
C -2.36 -0.24 -0.06
C -2.95 0.43 -1.29
C -0.35 1.30 0.17
C 1.17 1.26 0.21
Br 1.98 3.01 0.29
C 1.74 0.39 -0.70
C 2.21 -0.82 -0.76
P 1.69 0.47 2.16
C 2.10 -1.20 1.98
H 0.08 -2.09 -1.01
H -0.14 -0.47 -2.23
H -0.58 -0.63 1.02
H -2.64 -1.30 -0.06
H -2.81 0.19 0.84
H -2.77 1.51 -1.29
H -2.54 0.03 -2.21
H -4.03 0.29 -1.32
H -0.72 1.83 1.05
H -0.64 1.87 -0.72
H 2.51 -1.43 -1.59
H 3.00 0.98 2.12
H 1.32 -1.94 2.07
H 3.10 -1.53 2.20
H 2.34 -1.24 0.34

Product (Å), 22.9 kcal/mol from the start
B -0.14 -0.80 -1.22
C -0.89 0.02 -0.08
C -2.42 -0.12 -0.23
C -2.98 0.32 -1.58
C -0.45 1.48 -0.05
C 1.05 1.50 -0.11
Br 1.98 3.09 0.34
C 1.71 0.43 -0.48
C 2.23 -0.72 -0.82
P 1.77 0.02 2.93
C 2.31 -1.55 2.91
H -0.02 -1.98 -1.10
H -0.03 -0.34 -2.32
H -0.63 -0.41 0.89
H -2.69 -1.16 -0.06
H -2.90 0.46 0.56
H -2.73 1.36 -1.80
H -2.59 -0.29 -2.39
H -4.06 0.23 -1.59
H -0.78 2.00 0.86
H -0.83 2.05 -0.90
H 2.46 -0.95 -1.86
H 2.98 0.64 2.51
H 1.62 -2.35 3.18
H 3.31 -1.86 2.65
H 2.50 -1.45 -0.06

Changing bonds at start, saddle and product (Å; atoms numbered as listed): C6-P10 1.88, 2.17, 3.45; C11-H26 1.09, 1.66, 2.98; C9-H26 2.91, 1.19, 1.08